Loss of ammonia, calculated (gas phase, no zero-point energy; products apart; closed-shell steps only; from a machine-learned potential)

(barrier, reaction energy; kcal/mol)
COC(=N)C(N)(N)O>>COC(=N)C(N)=O.N  39.1 ± 0.6  -5.7 ± 0.6
C[C@@H](C(N)=O)[C@H](C)NO>>C[C@H]1C(=O)ON[C@H]1C.N  47.0 ± 0.6  +7.8 ± 0.6
CC(C)C[C@]1(N)N[Si@H](N)CO1>>CC(C)CC1=N[SiH](N)CO1.N  49.5 ± 0.8  +5.3 ± 0.8
CC(=O)C(C(C)C)C(N)(N)S>>CC(=O)C(C(=N)S)C(C)C.N  58.6 ± 0.8  +7.3 ± 0.8
CO[C@H]1CN[C@H]1N>>COC1C=NC1.N  58.6 ± 0.5  +17.7 ± 0.5
CP(N)CF>>C=PCF.N  62.0 ± 0.3  +34.5 ± 0.4
CC(CN)/C(CN)=N/S>>C=C(C)/C(CN)=N/S.N  67.0 ± 0.6  +11.1 ± 0.6
CN(N)CC(O)CO>>C=NCC(O)CO.N  68.4 ± 2.1  -10.7 ± 0.6
C[C@H](N)[C@@](C)(S)CN>>C=CC(C)(S)CN.N  72.3 ± 0.6  +18.6 ± 0.6
C=CC(C)(N)CP>>C=CC(=C)CP.N  73.0 ± 0.5  +12.9 ± 0.5
CC1=C[C@](C)(O)[C@@H](N)CC1>>CC1=CC(C)(O)C=CC1.N  74.6 ± 0.7  +14.0 ± 0.7
CC1(F)CC=C(CN)N1>>C=C1C=CC(C)(F)N1.N  76.0 ± 0.7  +13.0 ± 0.6